Isomers, calculated energies in kcal/mol (electronic energies, gas phase; best shapes found; ±0.6 kcal/mol)

isomer,energy
C[C@H]1CN=C[C@H]2C[C@@H]12,0
CC1=CCC=CNC1,1
C=C(C)[C@H]1C[C@H]1C=N,14
CC1=CCCC=[NH+][CH-]1,18

isomer,energy
CCC(C)C(C)=O,0
C=C(O)C(C)CC,11
CC/C(C)=C(/C)O,11
CC/C(C)=C(\C)O,11
C[C@H]1[C@H](C)C1(C)O,22
CC[C@H]1C[C@@]1(C)O,22

isomer,energy
CNC(=S)COC(C)=S,0
C/N=C(\S)COC(C)=S,13
CSC1=NSC(C)OC1,13
CC1OCC(=S)N(C)S1,15
CC1OC=C(S)N(C)S1,24
C=CSN(C)C(=S)CO,28
C[C@H]1OC[C@@]2(S1)SN2C,29

isomer,energy
CC1=N[C@H](C)OC[C@@H]1O,0
C=C1N[C@H](C)OC[C@@H]1O,7
C=C(/N=C/C)C(O)CO,14
C=COCC(O)C(C)=N,17
C=CNC(C)OCC=O,20
C=COCC(O)C(=C)N,23
C=C=NC(C)OC[CH-][OH2+],108

isomer,energy
CN[C@H]1C(SC)=C[C@@H](C)[Si@H]1S,0
CNC/C(=C\C(C)[SiH]=S)SC,17
CC/C=C(/SC)C(NC)[SiH]=S,20
C/C=C/[C@@H](SC)[C@H](NC)[SiH]=S,21
CN/C=C(/CC(C)[Si-]=[SH+])SC,27
C[NH2+]C1=C(SC)[CH-][C@@H](C)[Si@H]1S,36

isomer,energy
C[C@]1(F)NCS[Si@@H]1O,0
CC(F)NCS[SiH]=O,28
CC1(F)NC[SH+][SiH]1[O-],43